Calculated relative energies of isomers, kJ/mol (electronic energies, gas phase; best shapes found; from a machine-learned potential, ±3 kJ/mol)

| isomer | energy |
|---|---|
| CN(C)c1ccccc1 | 0 |
| CN1CC12C=CCC=C2 | 167 |
| CN(C)C1=C=CC=CC1 | 287 |
| CN(C)C1=CC=C=CC1 | 312 |